Calculated relative energies of isomers, kJ/mol (gas phase, electronic energies; best shapes found)

isomer,energy
COCOCN1NCS1,0
C=[NH+]N([S-])COCOC,11 ± 3
COCOC/N=[NH+]/C[S-],14 ± 3

---

isomer,energy
CC1(N=C=O)OCNS1,0
C/C(=N/C=O)SNC=O,2 ± 3
CC1=NC(=O)OCNS1,4 ± 3
CC12N=C(O)N(CO1)S2,77 ± 3
C/C(=N/C=O)OCN=S,166 ± 9

---

isomer,energy
CO[Si](C)(O)C(C)C,0
COC(C)[Si](C)(C)O,144 ± 2
CO[Si](C)(C)C(C)O,159 ± 2

---

isomer,energy
C[C@H]1CCC(=O)[Si@@]1(N)O,0
C[C@H]1CC=C([Si@@H](N)O)O1,46 ± 3
O=C1CCCCN[SiH]1O,47 ± 3
N[SiH](O)C1(O)CC=CC1,50 ± 3
N[SiH]1OCCCCC1=O,57 ± 3
C=CCCC(=O)[SiH](N)O,85 ± 3
C=CC/C=C(/O)[SiH](N)O,108 ± 3
C=CCOC(=C)[SiH](N)O,146 ± 3
C=CCC/C(O)=[Si](/N)O,254 ± 3

---

isomer,energy
C=C(N)C#CC(C)=S,0
C=C(S)C#CC(C)=N,8 ± 2
C=C(N)C#CC(=C)S,22 ± 2
NC1=C=C=C(S)CC1,143 ± 2
CC(S)=C=C1C=C1N,155 ± 2
CC(N)=C=C1C=C1S,167 ± 2

---

isomer,energy
C/C=C(\C)CC(C)(C)O,0
C=C(CC)CC(C)(C)O,7 ± 2
CCC(C)(O)C=C(C)C,8 ± 2
C=C(C)CC(C)(O)CC,9 ± 2
CCC1(C)CC(C)(C)O1,11 ± 2
CC/C(C)=C\C(C)(C)O,14 ± 2

---

isomer,energy
C[C@H]1[C@H](O)OC[C@]1(C)O,0
C[C@H](C=O)[C@@](C)(O)CO,32 ± 2
C/C(=C\O)C(C)(O)CO,67 ± 2

---

isomer,energy
F[C@]12CC=C[C@H]1CCC2,0
FC1/C=C\C=C/CCC1,75 ± 3
C=CCC1(F)C=CCC1,76 ± 3

---

isomer,energy
C[Si@H]1NCS[C@H]1O,0
C[SiH](C=O)NCS,55 ± 2
C=N[Si@H](C)[C@H](O)S,76 ± 2

---

isomer,energy
C[C@]1(F)NC[C@H](O)S1,0
C/C(F)=N\CC(O)S,50 ± 2
CC(F)(S)NCC=O,58 ± 2
CC(F)(S)N/C=C\O,71 ± 2